Isomers, calculated energies in kJ/mol (electronic energies, gas phase; best shapes found; ±2 kJ/mol)

isomer,energy
C=C[SiH](C)C(C)=S,0
CC(=S)[Si]1(C)CC1,27
C=C(S)[Si]1(C)CC1,41
C/C=[Si](\C)C(C)=S,66
C/C=[Si](/C)C(C)=S,66

isomer,energy
CC(=N)C(F)(F)F,0
N=CCC(F)(F)F,1
C=C(N)C(F)(F)F,12
FC(F)(F)C1CN1,74
FC1CNC1(F)F,78
C=[NH+][CH-]C(F)(F)F,156
FC(F)(F)[C-]1C[NH2+]1,262
FNCC=C(F)F,281